Isomers by computed energy, kcal/mol (gas phase, no zero-point energy; best shapes found; machine-learned potential, ±0.5 kcal/mol)

O=C=NC1CCC1 < N=C1O[C@H]2C[C@@H]1C2 < N#COC1CCC1
0.0, 16.1, 23.7